Computed reactions, easiest found (gas phase, no zero-point energy; reactants and products apart; ±0.7 kcal/mol)

From CBC.O=C(F)CF

| product | barrier (kcal/mol) | reaction energy (kcal/mol) |
|---|---|---|
| CB(C)OC(F)CF | 8.0 | -46.9 |
| CB(C)F.O=CCF | 16.1 | -38.1 |
| CBOC(C)(F)CF | 21.1 | -41.1 |
| CBF.CC(=O)CF | 30.3 | -33.7 |
| CB(C)F.CC(=O)F | 51.5 | -63.8 |

* * *

From CBC.NCCC(=O)F

| product | barrier (kcal/mol) | reaction energy (kcal/mol) |
|---|---|---|
| CB(C)OC(F)CCN | 9.6 | -42.1 |
| CBOC(C)(F)CCN | 25.4 | -35.0 |
| CBF.CC(=O)CCN | 33.2 | -30.3 |

* * *

From CBC.CC(=O)CC(=O)F

| product | barrier (kcal/mol) | reaction energy (kcal/mol) |
|---|---|---|
| CB(C)OC(C)CC(=O)F | 3.7 | -55.3 |
| CB(C)F.CC(=O)CC=O | 15.1 | -37.1 |
| CBOC(C)(F)CC(C)=O | 21.2 | -37.8 |

* * *

From CBC.CC(=O)OCC(=O)F

| product | barrier (kcal/mol) | reaction energy (kcal/mol) |
|---|---|---|
| CB(C)OC(F)COC(C)=O | 9.3 | -45.0 |
| CB(C)OCC(=O)F.CC=O | 17.8 | -25.6 |

* * *

From CBC.CC(=O)NCC(=O)F

| product | barrier (kcal/mol) | reaction energy (kcal/mol) |
|---|---|---|
| CB(C)OC(F)CNC(C)=O | 8.6 | -46.0 |
| C[BH-](C)O/C(F)=C\[NH+]=C(\C)O | 28.4 | 16.6 |

* * *

From CBC.O=C(F)COC(F)(F)F

| product | barrier (kcal/mol) | reaction energy (kcal/mol) |
|---|---|---|
| CB(C)OC(F)COC(F)(F)F | 9.1 | -47.7 |
| CB(C)F.O=CCOC(F)(F)F | 16.0 | -38.7 |
| CBCC(O)(F)COC(F)(F)F | 73.5 | -11.0 |

* * *

From CC(C)CC(=O)F.CCO

| product | barrier (kcal/mol) | reaction energy (kcal/mol) |
|---|---|---|
| CCOC(=O)CC(C)C.F | 33.5 | -9.6 |
| CCOC(O)(F)CC(C)C | 35.9 | -6.9 |
| CC(C)CC(=O)O.CCF | 77.5 | -7.2 |
| CC(C)C[C@@](O)(F)[C@H](C)O | 81.7 | -10.1 |
| CC(C)CC(O)(F)CCO | 85.4 | -3.5 |

* * *

From CCO.O=C(F)CC(F)F

| product | barrier (kcal/mol) | reaction energy (kcal/mol) |
|---|---|---|
| CCOC(=O)CC(F)F.F | 34.4 | -11.6 |
| CCOC(O)(F)CC(F)F | 34.9 | -10.3 |
| CCF.O=C(O)CC(F)F | 72.6 | -8.6 |
| CC(F)F.CCOC(=O)F | 79.1 | -9.6 |

* * *

From CCO.O=C(F)CS

| product | barrier (kcal/mol) | reaction energy (kcal/mol) |
|---|---|---|
| CCOC(=O)CS.F | 25.2 | -11.2 |
| CCOC(O)(F)CS | 34.7 | -11.8 |

* * *

From CCO.CN(C)CC(=O)F

| product | barrier (kcal/mol) | reaction energy (kcal/mol) |
|---|---|---|
| CCOC(=O)CN(C)C.F | 34.6 | -9.5 |
| CCOC(O)(F)CN(C)C | 35.3 | -11.6 |

* * *

From CCO.O=CCC(=O)F

| product | barrier (kcal/mol) | reaction energy (kcal/mol) |
|---|---|---|
| CCOC(=O)CC=O.F | 26.0 | -11.2 |
| CCOC(O)CC(=O)F | 31.5 | -17.4 |
| CCOC(O)(F)CC=O | 32.6 | -9.6 |

* * *

From CCO.CP(C)CC(=O)F

| product | barrier (kcal/mol) | reaction energy (kcal/mol) |
|---|---|---|
| CCOC(=O)CP(C)C.F | 27.6 | -10.2 |
| CCOC(O)(F)CP(C)C | 36.3 | -8.6 |
| CC(O)C(=O)CP(C)C.F | 65.4 | -1.9 |